[R]C(C)=C=O with methanol (addition): calculated barriers for 8 substituents R (electronic energies, gas phase; relative to separate molecules; lowest routes found)

R = carboxymethyl: CC(=C=O)CC(=O)O.CO → COC(=O)C(C)CC(=O)O

| R | barrier (kcal/mol) | reaction energy (kcal/mol) |
|---|---|---|
| allyl | 37.0 ± 0.4 | -43.0 ± 0.4 |
| carboxymethyl | 36.3 ± 0.4 | -44.7 ± 0.4 |
| methoxycarbonyl | 39.2 ± 0.4 | -34.8 ± 0.4 |
| ethynyl | 36.8 ± 0.3 | -38.8 ± 0.3 |
| fluoro | 29.1 ± 0.5 | -53.5 ± 0.5 |
| cyclopropyl | 42.3 ± 0.4 | -41.7 ± 0.4 |
| phenoxy | 32.7 ± 0.5 | -47.9 ± 0.5 |
| H | 34.5 ± 0.2 | -42.8 ± 0.2 |